Lowest calculated barriers found (gas phase, electronic energies; reactants and products apart; closed-shell steps only; from a machine-learned potential)

Start: C/C(N)=C/OCC(C)P
  C/C(N)=C/OP.C=CC   barrier 257 ± 3 kJ/mol, reaction energy 45 ± 3 kJ/mol  (loss of propene)
  C[C@@H]1CO[C@@H]([C@@H](C)N)P1   barrier 295 ± 3 kJ/mol, reaction energy -66 ± 3 kJ/mol
  C.C/C(N)=C/OCC=P   barrier 384 ± 9 kJ/mol, reaction energy 90 ± 3 kJ/mol  (loss of methane)
  C[C@@H](N)[C@@H]1OC[C@]1(C)P   barrier 393 ± 3 kJ/mol, reaction energy 22 ± 3 kJ/mol

Start: C=C(O)[C@@H](CN)C[C@H](C)NO
  C=C(O)C(CN)CC(C)=N.O   barrier 264 ± 3 kJ/mol, reaction energy -115 ± 3 kJ/mol  (loss of water)
  C/C=N/O.C=C(O)C(C)CN   barrier 424 ± 3 kJ/mol, reaction energy 39 ± 3 kJ/mol
  C/C=N\O.C=C(O)C(C)CN   barrier 431 ± 3 kJ/mol, reaction energy 39 ± 3 kJ/mol
  C=C(O)C(CN)CCC.N=O   barrier 463 ± 4 kJ/mol, reaction energy 128 ± 3 kJ/mol

Start: C1CCOOC1.O/C=C(/F)S
  OCCCCOC(O)C(F)=S   barrier 117 ± 9 kJ/mol, reaction energy -297 ± 3 kJ/mol
  [O-]CCCCOC(O)C(F)=[SH+]   barrier 137 ± 9 kJ/mol, reaction energy 40 ± 9 kJ/mol

Start: N[C@@H](O)C[C@H](F)CS
  N.O=CCC(F)CS   barrier 173 ± 2 kJ/mol, reaction energy 52 ± 2 kJ/mol  (loss of ammonia)
  N=CCC(F)CS.O   barrier 244 ± 2 kJ/mol, reaction energy 62 ± 2 kJ/mol  (loss of water)
  F.NC(O)C/C=C/S   barrier 264 ± 2 kJ/mol, reaction energy 63 ± 2 kJ/mol  (loss of hydrogen fluoride)
  F.NC(O)/C=C\CS   barrier 266 ± 2 kJ/mol, reaction energy 76 ± 2 kJ/mol  (loss of hydrogen fluoride)
  N/C=C/C(F)CS.O   barrier 272 ± 2 kJ/mol, reaction energy 60 ± 2 kJ/mol  (loss of water)
  N.O/C=C\C(F)CS   barrier 283 ± 2 kJ/mol, reaction energy 83 ± 2 kJ/mol  (loss of ammonia)
  C=C(F)CC(N)O.S   barrier 334 ± 9 kJ/mol, reaction energy 83 ± 2 kJ/mol  (loss of hydrogen sulfide)